[R]c1ccccc1 with hydroxyborane (addition): computed barriers for 6 substituents R (gas phase, no zero-point energy; relative to separate molecules; lowest routes found; from a machine-learned potential, ±3 kJ/mol)

R = trifluoromethoxy: BO.FC(F)(F)Oc1ccccc1 → OBC1C=CCC=C1OC(F)(F)F

| R | barrier relative to R = H (kJ/mol) | reaction energy (kJ/mol) |
|---|---|---|
| mercapto | -7 | 0 |
| 4-pyridyl | -7 | 4 |
| trifluoromethoxy | -3 | -1 |
| cyano | -1 | 4 |
| chloro | 0 | -1 |
| H | 0 | 7 |
(R = H: 194 kJ/mol)